Calculated reactions (gas phase, no zero-point energy; from a machine-learned potential, ±0.8 kcal/mol)

CO[C:1]1(Cl)[BH-:2]([O+:5](C(S)CCl)[CH3:4])[CH2:3]1 → CO[C:1](Cl)=[CH2:3].SC(CCl)[O:5][BH:2][CH3:4] (fragmentation): broken C1–B2, B2–C3, C4–O5; formed B2–C4; barrier 51.5 kcal/mol